FC(F)(F)CBr with 7 partners: lowest calculated barriers found (gas phase, no zero-point energy; reactants and products apart; closed-shell steps only; ±3 kJ/mol)

| partner | products | barrier (kJ/mol) | reaction energy (kJ/mol) |
|---|---|---|---|
| phosphaethene | C=[PH](Br)CC(F)(F)F | 188 | -79 |
| 2-methoxybutadiene | CO/C(C)=C/CC(Br)C(F)(F)F | 205 | -100 |
| formonitrile oxide | O/N=C\C(Br)C(F)(F)F | 207 | -130 |
| hydrazine | N[NH+]([H-]Br)CC(F)(F)F | 212 | -52 |
| isoprene | C/C=C(/C)CC(Br)C(F)(F)F | 215 | -96 |
| boron trifluoride | F.FB(F)C(Br)C(F)(F)F | 285 | 143 |
| hydrogen fluoride | Br.FCC(F)(F)F | 295 | 36 |